Lowest calculated barriers found (gas phase, electronic energies; products apart; from a machine-learned potential, ±3 kJ/mol)

reaction, reaction energy, barrier (kJ/mol)
CCC(SN)C(=O)SC>>CCC(=S)C(=O)SC.N,+41,216
CCC(SN)C(=O)SC>>CC/C(SN)=C(/O)SC,+70,279
CCC(SN)C(=O)SC>>C=S.CCC(C=O)SN,+169,522